Computed reactions, easiest found (gas phase, no zero-point energy; relative to separate molecules; closed-shell steps only; machine-learned potential, ±3 kJ/mol)

Brc1ccccn1.NN
* NNC1C=CCC(Br)=N1, barrier 171 kJ/mol, ΔE = 34 kJ/mol
* NNC1C=CC=C(Br)N1, barrier 211 kJ/mol, ΔE = 27 kJ/mol
* NN[C@@H]1C=C[C@@H](Br)N=C1, barrier 213 kJ/mol, ΔE = 58 kJ/mol
* NN[C@@H]1C=CC=N[C@H]1Br, barrier 270 kJ/mol, ΔE = 50 kJ/mol
* NNC1C=NC(Br)=CC1, barrier 278 kJ/mol, ΔE = 60 kJ/mol